Substituent effects on [R]C(C)Br with methoxide (hydrogen transfer between molecules), calculated (gas phase, electronic energies; relative to the pair in contact; lowest routes found; from a machine-learned potential, ±0.6 kcal/mol)

R = 4-pyridyl: CC(Br)c1ccncc1.C[O-] → CC(Br)=C1C=C[N-]C=C1.CO

barrier, kcal/mol
CC(Br)Br.C[O-] → CO.C[C-](Br)Br: 0.8
CC#CC(C)Br.C[O-] → CO.C[C-]=C=C(C)Br: 0.8
CC(Br)c1ccncc1.C[O-] → CC(Br)=C1C=C[N-]C=C1.CO: 4.9
C=CC(C)Br.C[O-] → CO.[CH2-]/C=C(/C)Br: 5.2
CC(Br)C1CC1.C[O-] → CO.C[C-](Br)C1CC1: 7.2